Easiest computed reactions found for FCCl, by partner (gas phase, electronic energies; reactants and products apart; closed-shell steps only; machine-learned potential)

| partner | products | barrier (kJ/mol) | reaction energy (kJ/mol) |
|---|---|---|---|
| methylborane | CBCl.CF | 198 ± 2 | -163 ± 2 |
| hydrogen bromide | ClCBr.F | 210 ± 1 | -21 ± 1 |
| formonitrile oxide | FCO/N=C\Cl | 219 ± 2 | -127 ± 2 |
| N,N-dimethylvinylamine | CN(C)C(Cl)CCF | 224 ± 2 | -120 ± 2 |
| isoprene | C/C=C(/C)CC(F)Cl | 225 ± 9 | -107 ± 2 |
| phosphaethene | FCCPCl | 225 ± 2 | -189 ± 2 |
| hydrogen chloride | ClCCl.F | 229 ± 1 | -13 ± 1 |
| hydrogen cyanide | FC/N=C\Cl | 258 ± 2 | -39 ± 1 |
| silane | CF.[SiH3]Cl | 283 ± 1 | -149 ± 1 |